Calculated reactions, lowest barriers found (electronic energies, gas phase; products apart; closed-shell steps only)

**CC(=O)NCc1ccncc1**
→ C=C(O)NCc1ccncc1: Ea = 67.3 ± 0.8 kcal/mol, ΔE 26.3 ± 0.8 kcal/mol  ([1,3] hydrogen shift)
→ CC(=O)N1CC12C=CN=CC2: Ea = 81.8 ± 0.8 kcal/mol, ΔE 47.4 ± 0.8 kcal/mol
→ CC1=NCC2(C=CN=CC2)O1: Ea = 83.1 ± 0.8 kcal/mol, ΔE 31.8 ± 0.8 kcal/mol
→ C.O=C=NCc1ccncc1: Ea = 86.2 ± 0.8 kcal/mol, ΔE 17.3 ± 0.8 kcal/mol  (loss of methane)
→ CC1=NC[C@H]2C=CN=C[C@@H]2O1: Ea = 97.6 ± 0.8 kcal/mol, ΔE 36.5 ± 0.8 kcal/mol
→ C=NC(C)=O.c1ccncc1: Ea = 101.3 ± 0.8 kcal/mol, ΔE 34.2 ± 0.8 kcal/mol
→ C=C1NC[C@H]2C=CN=C[C@@H]2O1: Ea = 101.9 ± 0.8 kcal/mol, ΔE 51.9 ± 0.8 kcal/mol

---

**C#CCNC(=O)CC(=O)OO**
→ C#CCNC1(O)CC(=O)OO1: Ea = 38.4 ± 0.8 kcal/mol, ΔE 12.0 ± 0.8 kcal/mol
→ O=C1CC(O)(OO)C=C=CN1: Ea = 62.8 ± 0.8 kcal/mol, ΔE 16.3 ± 0.8 kcal/mol
→ C=C1CN1C(=O)CC(=O)OO: Ea = 80.9 ± 0.8 kcal/mol, ΔE 14.3 ± 0.8 kcal/mol
→ O=C(CC1=NCC=CO1)OO: Ea = 101.9 ± 0.8 kcal/mol, ΔE -12.0 ± 0.8 kcal/mol

---

**CCNC(=O)CC#N**
→ CC/N=C(/O)CC#N: Ea = 50.3 ± 0.6 kcal/mol, ΔE 16.5 ± 0.6 kcal/mol  ([1,3] hydrogen shift)
→ C=C.N#CCC(=N)O: Ea = 64.0 ± 0.6 kcal/mol, ΔE 34.9 ± 0.6 kcal/mol  (loss of ethylene)
→ C=C=N.CCN=C=O: Ea = 64.5 ± 0.6 kcal/mol, ΔE 43.6 ± 0.6 kcal/mol
→ CC[NH2+]/C([O-])=C\C#N: Ea = 70.7 ± 0.6 kcal/mol, ΔE 28.7 ± 0.6 kcal/mol  ([1,3] hydrogen shift)
→ CC#N.CCN=C=O: Ea = 83.3 ± 0.6 kcal/mol, ΔE 15.7 ± 0.6 kcal/mol
→ C=C.N#CCC(N)=O: Ea = 87.1 ± 0.6 kcal/mol, ΔE 22.6 ± 0.6 kcal/mol  (loss of ethylene)
→ CCNC(=O)C=C=N: Ea = 88.7 ± 0.6 kcal/mol, ΔE 23.7 ± 0.6 kcal/mol

---

**CC(=O)NCc1ccc(F)cc1**
→ C=C=O.NCc1ccc(F)cc1: Ea = 76.7 ± 0.8 kcal/mol, ΔE 42.6 ± 0.8 kcal/mol  (loss of ketene)
→ C.O=C=NCc1ccc(F)cc1: Ea = 86.3 ± 0.8 kcal/mol, ΔE 17.0 ± 0.8 kcal/mol  (loss of methane)
→ CC1=NC[C@H]2C=CC(F)=C[C@@H]2O1: Ea = 90.9 ± 0.8 kcal/mol, ΔE 37.1 ± 0.8 kcal/mol
→ C=NC(C)=O.Fc1ccccc1: Ea = 92.8 ± 2.2 kcal/mol, ΔE 33.8 ± 0.8 kcal/mol

---

**CNC(=O)CC(F)(F)F**
→ C/N=C(/O)CC(F)(F)F: Ea = 47.5 ± 0.6 kcal/mol, ΔE 14.1 ± 0.6 kcal/mol  ([1,3] hydrogen shift)
→ CN/C(O)=C\C(F)(F)F: Ea = 59.6 ± 0.6 kcal/mol, ΔE 23.1 ± 0.6 kcal/mol  ([1,3] hydrogen shift)
→ C[NH2+]/C([O-])=C/C(F)(F)F: Ea = 72.7 ± 0.6 kcal/mol, ΔE 40.6 ± 0.6 kcal/mol  ([1,3] hydrogen shift)
→ CC(F)(F)F.CN=C=O: Ea = 84.9 ± 0.6 kcal/mol, ΔE 14.0 ± 0.6 kcal/mol
→ CNC(=O)C(F)(F)CF: Ea = 109.5 ± 0.7 kcal/mol, ΔE 15.8 ± 0.6 kcal/mol

---

**CC#CCNC(C)=O**
→ C=C(O)NCC#CC: Ea = 67.0 ± 0.6 kcal/mol, ΔE 24.7 ± 0.6 kcal/mol  ([1,3] hydrogen shift)
→ C/C=C1\CN1C(C)=O: Ea = 79.8 ± 0.6 kcal/mol, ΔE 14.8 ± 0.6 kcal/mol
→ C.CC#CCN=C=O: Ea = 87.1 ± 0.6 kcal/mol, ΔE 16.5 ± 0.6 kcal/mol  (loss of methane)
→ CC1=C2CNC2(C)O1: Ea = 89.0 ± 0.6 kcal/mol, ΔE 53.7 ± 0.6 kcal/mol

---

**O=C(COC(F)(F)F)NCc1ccccc1**
→ O[C@]1(COC(F)(F)F)NC=C2C=CC=C[C@H]21: Ea = 78.4 ± 1.1 kcal/mol, ΔE 34.6 ± 1.1 kcal/mol
→ COC(F)(F)F.O=C=NCc1ccccc1: Ea = 93.5 ± 1.1 kcal/mol, ΔE 19.3 ± 1.1 kcal/mol
→ N=Cc1ccccc1.O[C]COC(F)(F)F: Ea = 107.3 ± 1.1 kcal/mol, ΔE 85.9 ± 1.1 kcal/mol

---

**C=CCCNC(=O)CC#CC**
→ C=CC.C=NC(=O)CC#CC: Ea = 57.9 ± 0.8 kcal/mol, ΔE 35.8 ± 0.8 kcal/mol  (loss of propene)
→ C=CCCN/C(O)=C\C#CC: Ea = 62.8 ± 0.8 kcal/mol, ΔE 19.8 ± 0.8 kcal/mol  ([1,3] hydrogen shift)
→ CC#CCC(=O)N1CCC1C: Ea = 76.2 ± 0.8 kcal/mol, ΔE 8.3 ± 0.8 kcal/mol
→ CC#CCC1NCC=CCO1: Ea = 78.1 ± 0.8 kcal/mol, ΔE 23.8 ± 0.8 kcal/mol

---

**[N-]=[N+]=NC(=O)CC(=O)NCCN**
→ N#N.NCCNC(=O)CN=C=O: Ea = 27.3 ± 0.9 kcal/mol, ΔE -52.2 ± 0.8 kcal/mol  (loss of nitrogen)

---

**C#CCCC(=O)NCC#CC**
→ C#CCC/C(O)=N\CC#CC: Ea = 48.5 ± 0.8 kcal/mol, ΔE 15.1 ± 0.8 kcal/mol  ([1,3] hydrogen shift)
→ C#CCCC(=N)OC(C)=C=C: Ea = 51.3 ± 0.8 kcal/mol, ΔE 19.9 ± 0.8 kcal/mol  ([3,3] sigmatropic shift)
→ C=C1CC/C(=N/CC#CC)O1: Ea = 79.3 ± 0.9 kcal/mol, ΔE -10.3 ± 0.8 kcal/mol
→ C=C1CC1C(=O)NCC#CC: Ea = 83.5 ± 2.1 kcal/mol, ΔE 4.3 ± 0.8 kcal/mol
→ C#CCC.CC#CCN=C=O: Ea = 87.6 ± 0.8 kcal/mol, ΔE 18.7 ± 0.8 kcal/mol

---

**CC(=O)NCC1CC1**
→ C/C(O)=N\CC1CC1: Ea = 45.7 ± 0.6 kcal/mol, ΔE 13.8 ± 0.6 kcal/mol  ([1,3] hydrogen shift)
→ C=C(O)NCC1CC1: Ea = 66.6 ± 0.6 kcal/mol, ΔE 24.4 ± 0.6 kcal/mol  ([1,3] hydrogen shift)
→ C=C(C)CNC(C)=O: Ea = 71.6 ± 2.1 kcal/mol, ΔE -8.5 ± 0.6 kcal/mol
→ C=CCCNC(C)=O: Ea = 72.2 ± 2.1 kcal/mol, ΔE -6.1 ± 0.6 kcal/mol
→ C.O=C=NCC1CC1: Ea = 86.3 ± 0.6 kcal/mol, ΔE 15.4 ± 0.6 kcal/mol  (loss of methane)

---

**CC(=O)NC[SiH3]**
→ C/C(O)=N\C[SiH3]: Ea = 47.3 ± 0.4 kcal/mol, ΔE 15.2 ± 0.4 kcal/mol  ([1,3] hydrogen shift)
→ CC1NC[SiH2]O1: Ea = 49.1 ± 0.5 kcal/mol, ΔE -15.0 ± 0.4 kcal/mol
→ C=C(O)NC[SiH3]: Ea = 69.1 ± 0.4 kcal/mol, ΔE 27.7 ± 0.4 kcal/mol  ([1,3] hydrogen shift)
→ CC(=N)OC[SiH3]: Ea = 70.7 ± 0.4 kcal/mol, ΔE 18.2 ± 0.4 kcal/mol  ([1,3] shift of a group)
→ C=[SiH2].CC(=N)O: Ea = 75.3 ± 0.5 kcal/mol, ΔE 47.0 ± 0.4 kcal/mol
→ CC(=O)N1C[SiH2]1.[H][H]: Ea = 78.7 ± 0.4 kcal/mol, ΔE 38.8 ± 0.4 kcal/mol  (loss of hydrogen)
→ C.O=C=NC[SiH3]: Ea = 87.4 ± 0.4 kcal/mol, ΔE 18.0 ± 0.4 kcal/mol  (loss of methane)